[R]CO with cyclopentadiene (addition): calculated barriers against R (gas phase, electronic energies; relative to separate molecules; lowest routes found; from a machine-learned potential, ±0.4 kcal/mol)

R = carboxy: C1=CCC=C1.O=C(O)CO → O=C(O)COC1C=CCC1

R,barrier relative to R = H / kcal/mol,reaction energy / kcal/mol
methylthio,-3.8,-11.8
H,0.0,-12.3
carboxy,+1.9,-8.3
propynyl,+0.2,-12.0
mercapto,-2.7,-11.1
acetoxy,-0.9,-8.1
(R = H: 49.7 kcal/mol)